Calculated reactions (gas phase, no zero-point energy; relative to separate molecules; closed-shell steps only)

Start: CN1C(F)(F)C1(C)CO

| product | barrier (kJ/mol) | kind |
|---|---|---|
| CNC(F)(F)C1(C)CO1 | 218 ± 3 |  |
| C=C(CO)C(F)(F)NC | 239 ± 3 |  |
| C=NC(F)(F)C(C)CO | 241 ± 9 |  |
| C=O.CC1N(C)C1(F)F | 342 ± 3 | loss of formaldehyde |
| CC1(CO)N=C1F.CF | 417 ± 3 | loss of fluoromethane |

Start: CC1(/N=C(/O)C=O)CC1

| product | barrier (kJ/mol) | kind |
|---|---|---|
| CC1(NC(=O)C=O)CC1 | 137 ± 3 | [1,3] hydrogen shift |
| CC1(N2C(=O)C2O)CC1 | 154 ± 3 |  |
| CC1=NC(O)(C=O)CC1 | 188 ± 3 | [1,3] shift of a group |
| CC/C(C)=N/C(O)=C=O | 266 ± 3 |  |
| OC1=NC2(CC2)CC1O | 316 ± 3 |  |

Start: CC(=O)C(/N=C/N)C(=O)CS

| product | barrier (kJ/mol) | kind |
|---|---|---|
| C[C@@]1(O)SCC(=O)[C@H]1/N=C/N | 158 ± 3 |  |
| CC(=O)C(NC=N)C(=O)CS | 204 ± 3 | [1,3] hydrogen shift |
| CC(=O)C(/N=C/N)/C(O)=C\S | 228 ± 3 |  |
| CC(=O)C1=N[C@@H](N)O[C@@H]1CS | 237 ± 3 |  |
| C/C(O)=C(\N=C\N)C(=O)CS | 237 ± 3 | [1,3] hydrogen shift |

Start: CC([BH2-][NH+]1CC(Cl)=N1)NO

| product | barrier (kJ/mol) | kind |
|---|---|---|
| BNCC(=N)Cl.C/C=N\O | 130 ± 9 |  |
| C=C(Cl)/N=[NH+]/[BH2-]C(C)NO | 169 ± 3 | ring opening |
| CC1[BH2-][NH+]2CC(Cl)(N2)ON1 | 195 ± 3 |  |
| C/C=[NH+]/[BH2-][NH+]1[CH-]C(Cl)=N1.O | 219 ± 3 | loss of water |

Start: C=C[C@@]12S[C@@H]1NC2=O

| product | barrier (kJ/mol) | kind |
|---|---|---|
| C=CC(=C=O)SC=N | 175 ± 2 |  |
| C=CC1(C=S)NC1=O | 208 ± 2 |  |
| C=CC1(S)C=NC1=O | 259 ± 2 |  |
| C/C=C1/C(=O)NC1=S | 285 ± 9 |  |

Start: CC[C@@]1(N)CCP(O)C[C@@H]1C

| product | barrier (kJ/mol) | kind |
|---|---|---|
| C=C[C@](N)(CC)[C@@H](C)CPO | 250 ± 3 |  |
| CCC(=N)C(C)CP(O)CC | 420 ± 3 |  |
| C/C=C(\N)C(C)CP(O)CC | 434 ± 3 |  |
| CC.CC1CP(O)CCC1=N | 444 ± 3 | loss of ethane |

Start: B/C(C(N)=O)=C(N)\C=C\C

| product | barrier (kJ/mol) | kind |
|---|---|---|
| C[C@@H]1B[C@@H](C(N)=O)C(N)=C1 | 118 ± 3 |  |

Start: C/N=C(\Cl)OCl.O=NC1(O)CO1

| product | barrier (kJ/mol) | kind |
|---|---|---|
| C=N[C@@](Cl)(OCl)N(O)[C@@]1(O)CO1 | 158 ± 4 | addition |
| C/N=C(/OCl)OC(O)(CCl)N=O | 242 ± 4 |  |